C=C=CC(F)(F)F with 10 partners: lowest computed barriers found (gas phase, electronic energies; relative to separate molecules; machine-learned potential)

| partner | products | barrier (kcal/mol) | reaction energy (kcal/mol) |
|---|---|---|---|
| phosphine | FC(F)(F)/C=C/CP | 36.1 ± 2.1 | -38.3 ± 0.6 |
| pyridine | C=C1[C@H]2C=C[C@H](N=C2)[C@H]1C(F)(F)F | 27.8 ± 0.9 | -18.6 ± 0.9 |
| methyl vinyl ether | C#C[C@H]([C@@H](C)OC)C(F)(F)F | 36.1 ± 0.8 | -20.6 ± 0.8 |
| cyclopentadiene | C=C1[C@H]2C=C[C@H](C2)[C@H]1C(F)(F)F | 15.7 ± 0.8 | -42.0 ± 0.9 |
| isoprene | C=C1CC(C)=CCC1C(F)(F)F | 22.7 ± 0.9 | -58.3 ± 0.8 |
| boron trifluoride | C=C(F)C(B(F)F)C(F)(F)F | 34.8 ± 0.8 | 6.8 ± 0.8 |
| methylborane | CB/C(C)=C/C(F)(F)F | -3.1 ± 0.6 | -49.5 ± 0.6 |
| ammonia | [CH2-]/C([NH3+])=C/C(F)(F)F | 24.3 ± 0.6 | 16.9 ± 0.6 |
| pyrrole | FC(F)(F)/C=C1\C[C@H]2C=C[C@@H]1N2 | 23.6 ± 0.8 | -17.5 ± 0.8 |
| hydroxyborane | C=CC(BO)C(F)(F)F | 17.7 ± 0.6 | -47.1 ± 0.6 |